Calculated reactions (gas phase, electronic energies; closed-shell steps only; machine-learned potential)

reactant: CC1C=C(SCCl)[SiH2]O1
product: C/C=C/C([SiH2][O-])=[S+]/CCl
barrier: 56.0 ± 0.7 kcal/mol

reactant: CC1C=C(SCCl)[SiH2]O1
product: C=C/C=C(\[SiH2]O)SCCl
barrier: 66.9 ± 0.7 kcal/mol

reactant: CC1C=C(SCCl)[SiH2]O1
product: CC1C=C(SCCl)[SiH-][OH+]1
barrier: 77.3 ± 0.6 kcal/mol

reactant: CC1C=C(SCCl)[SiH2]O1
product: ClCS[C@@H]1[SiH2]O[C@H]2C[C@H]21
barrier: 86.4 ± 0.7 kcal/mol

reactant: CN=C1OCC(C)CO1
product: C=C(C)COC(=O)NC
barrier: 64.4 ± 0.7 kcal/mol

reactant: CN=C1OCC(C)CO1
product: C=C(C)CO/C(O)=N\C
barrier: 78.4 ± 0.6 kcal/mol

reactant: CCN(OC)C(=S)N1CS1
product: CCN(OC)C(=S)/N=C/S
barrier: 42.4 ± 2.2 kcal/mol

reactant: CCN(OC)C(=S)N1CS1
product: C=O.CC/N=C(\S)N1CS1
barrier: 44.7 ± 0.7 kcal/mol

reactant: CCN(OC)C(=S)N1CS1
product: CCN(OC)C1=NSCS1
barrier: 48.1 ± 0.7 kcal/mol

reactant: CCN(OC)C(=S)N1CS1
product: C=C.CO/N=C(/S)N1CS1
barrier: 52.1 ± 0.7 kcal/mol